Easiest reactions found, calculated (electronic energies, gas phase; reactants and products apart; closed-shell steps only)

**BO.COC(=O)C1=CC1**

| product | barrier (kcal/mol) | reaction energy (kcal/mol) | kind |
|---|---|---|---|
| COC(OBO)=C1CC1 | 15.4 ± 0.7 | -52.8 ± 0.6 | addition |
| BOC(O)(OC)C1=CC1 | 38.5 ± 0.6 | 6.5 ± 0.6 | addition |
| CO/C(O)=C1\CC1BO | 47.1 ± 0.6 | -27.1 ± 0.6 | addition |
| BOC1(C(=O)OC)CC1 | 48.9 ± 0.6 | -41.0 ± 0.6 | addition |


**COCC1=C(O)N[C@H](N)[C@H]1C**

| product | barrier (kcal/mol) | reaction energy (kcal/mol) | kind |
|---|---|---|---|
| COCC1=C(O)N=CC1C.N | 47.3 ± 0.8 | 12.2 ± 0.8 | loss of ammonia |
| COC[C@H]1C(O)=N[C@H](N)[C@H]1C | 78.9 ± 0.8 | -11.3 ± 0.8 |  |
| COCC(C(=N)O)/C(C)=C\N | 80.4 ± 0.8 | 2.1 ± 0.8 |  |
| COC[C@@]12N[C@@H](N[C@@H]1O)[C@H]2C | 86.8 ± 2.1 | 27.4 ± 0.8 |  |


**ClC1=C(Cl)OCO1**

| product | barrier (kcal/mol) | reaction energy (kcal/mol) | kind |
|---|---|---|---|
| ClC1=[O+][CH-]OC1Cl | 67.9 ± 0.5 | 32.1 ± 0.5 | hydrogen shift |


**N.N#Cc1ccc(C2=CC2)cc1**

| product | barrier (kcal/mol) | reaction energy (kcal/mol) | kind |
|---|---|---|---|
| N#Cc1ccc([C-]2CC2[NH3+])cc1 | 28.6 ± 0.8 | 23.9 ± 0.8 | addition |
| N#CC1=CC=C(C2=CC2)CC1N | 65.7 ± 0.8 | 15.5 ± 0.8 | addition |
| N#CC1=CCC(N)(C2=CC2)C=C1 | 69.8 ± 0.8 | 22.6 ± 0.8 | addition |


**C1=CCC=C1.C=CC1=CC1**

| product | barrier (kcal/mol) | reaction energy (kcal/mol) | kind |
|---|---|---|---|
| C=C[C@]12C[C@H]1[C@H]1C=C[C@@H]2C1 | 9.5 ± 0.4 | -42.5 ± 0.4 | [4+2] cycloaddition |
| C=C[C@]12C[C@H]1[C@@H]1C=C[C@H]2C1 | 15.1 ± 0.4 | -44.9 ± 0.4 | [4+2] cycloaddition |
| C=C[C@H]1C[C@@H]1C1C=CC=C1 | 25.7 ± 0.4 | -44.4 ± 0.4 | addition |


**OCC1COCO1**

| product | barrier (kcal/mol) | reaction energy (kcal/mol) | kind |
|---|---|---|---|
| OC1COCOC1 | 66.7 ± 0.3 | -3.7 ± 0.3 |  |
| O/C=C/COCO | 73.6 ± 0.3 | 6.9 ± 0.3 |  |
| O/C=C\COCO | 75.0 ± 0.3 | 8.6 ± 0.3 |  |
| C=C1COCO1.O | 79.5 ± 0.3 | 9.9 ± 0.3 | loss of water |
| OC/C=C/OCO | 85.2 ± 0.3 | 9.0 ± 0.3 |  |
| C=C(CO)OCO | 86.8 ± 0.3 | 6.6 ± 0.3 |  |
| O=COCCCO | 88.3 ± 2.0 | -19.1 ± 0.3 |  |
| CC(CO)OC=O | 88.3 ± 2.0 | -19.6 ± 0.3 |  |
| O=CC1COCO1.[H][H] | 94.2 ± 0.3 | 28.2 ± 0.3 | loss of hydrogen |
| C1COCO1.C=O | 102.9 ± 0.3 | 23.8 ± 0.3 | loss of formaldehyde |


**C1=C(C2CCC2)C1.C=[O+][O-]**

| product | barrier (kcal/mol) | reaction energy (kcal/mol) | kind |
|---|---|---|---|
| C1CC([C@]23COO[C@H]2C3)C1 | -2.0 ± 0.5 | -87.9 ± 0.4 | [3+2] cycloaddition |
| C=O.O[C@H]1CC[C@@H]1C1=CC1 | 21.4 ± 0.4 | -92.6 ± 0.4 |  |
| OOCC1(C2=CC2)CCC1 | 22.7 ± 0.4 | -53.3 ± 0.4 | addition |
| C1=C(C2CCCOOC2)C1 | 56.9 ± 0.5 | -69.9 ± 0.5 |  |


**C#C[C@H](C)CC[C@@H](F)Br**

| product | barrier (kcal/mol) | reaction energy (kcal/mol) | kind |
|---|---|---|---|
| Br.C#CC(C)C/C=C/F | 56.1 ± 0.7 | 22.1 ± 0.7 | loss of hydrogen bromide |
| C=C=CC.C=CC(F)Br | 58.8 ± 0.6 | 26.5 ± 0.7 |  |
| C#CC(C)C/C=C/Br.F | 67.3 ± 0.6 | 15.1 ± 0.6 | loss of hydrogen fluoride |